Isomers by computed energy, kcal/mol (gas phase, electronic energies; best shapes found; machine-learned potential, ±0.7 kcal/mol)

CSCC1(C(C)=N)[BH2-][S+]1N  0
C=C(N)C1(CSC)[BH2-][S+]1N  2
CSCC1=C(N)C[NH2+]S[BH2-]1  2
[CH-]=C([NH3+])C1(CSC)[BH2-][S+]1N  63

CN1[C@H](F)[C@@H](O)[C@@]1(Cl)C=O  0
C=N[C@H](F)[C@@H](O)/C(Cl)=C\O  1
CN1OC=C(Cl)[C@H](O)[C@H]1F  23

C[C@H]1CCCS[C@@H]1CO  0
CC1(CCO)CCCS1  1
C/C(=C\CO)CCCS  21
C[C@H](CCCS)[C@@H]1CO1  32

CC[C@]1(S)CCC[C@@H]1C#N  0
CCC1(CC)SC1(C)C#N  10
C=C(C#N)C(S)(CC)CC  17
C=C1[C]N[C@H](C)[C@@]1(S)CC  51